Calculated relative energies of isomers, kcal/mol (electronic energies, gas phase; best shapes found)

CC[C@H]1O[C@H](F)C[Si@@]1(C)O < CC[C@H]1O[C@@](C)(F)O[Si@H]1C < CC[C@H]1O[C@H](F)CO[Si@H]1C < C=C(F)O[C@H](CC)[Si@H](C)O
0.0, 4.9 ± 0.7, 21.8 ± 0.7, 27.7 ± 0.7

C=C/N=C\S < C=NC1CS1 < C=NCC=S < C1SC2CN12 < [S-]C[N+]1=CC1
0.0, 3.0 ± 0.4, 8.0 ± 0.4, 24.0 ± 0.3, 64.8 ± 0.4

NC1=NOC(=O)C1S < Nc1[nH]oc(=O)c1S < Nc1noc(O)c1S < N/C(=N/O)C(S)=C=O < N/C(=N/O)C(=S)C=O < N=C(NO)C(S)=C=O < N/C(N=O)=C(\S)C=O < N[C@]1(N=O)C(=O)[C@@H]1S
0.0, 0.7 ± 0.6, 2.1 ± 0.6, 23.3 ± 0.6, 31.0 ± 0.6, 31.4 ± 0.6, 32.1 ± 0.6, 70.2 ± 0.6

Cc1sccc1C=N < C#CC(C=N)C(C)=S < C#CC(C=N)C(=C)S
0.0, 54.7 ± 0.6, 59.9 ± 0.6

CC1=NC/C1=C(/C)F < CC#C/C(C)=N\CF < C=NC(C)=C=C(C)F < CC/N=C(/C)C#CF < C/N=C(/C)C1=C(F)C1
0.0, 9.2 ± 0.6, 14.8 ± 0.6, 29.3 ± 0.6, 36.6 ± 0.6

N=C1CBO[C@]2(C1)NC[C@H]2F < N=C1C[BH-](OC2=[NH+]CC2F)C1 < N=C1C[BH-](OC2=C(F)C[NH2+]2)C1
0.0, 37.7 ± 0.8, 75.0 ± 0.8